Isomers by computed energy, kcal/mol (gas phase, no zero-point energy; best shapes found; ±0.6 kcal/mol)

CCC(C)/C=C/N=N  0
C[C@@H]1C(/C=N/N)[C@H]1C  3
CC[C@@H]1C[C@@H]1/C=N/N  5
CC[C@@H](C)[C@@H]1C=NN1  10

C=C1SC/C1=C(/C)ON  0
C=C=C1CSC1(C)ON  13
C#C/C(CS)=C(\C)ON  16
C#C[C@@]1([C@@H](C)ON)CS1  17
C=C=C(CS)C1(C)NO1  17
C#C[C@@H](CS)[C@@]1(C)NO1  19
CC(ON)C1=C=CSC1  39

C=C1SC(C)(C)C1CN  0
C=C(C)C(CN)C(C)=S  3
C=C(C)C(CN)C(=C)S  7

C/C=N/C(C)SC  0
C=CC(C)(N)SC  1
CC1NSC1(C)C  9
CS[C@@]1(C)N[C@H]1C  11